Computed reactions, easiest found (gas phase, electronic energies; products apart, ions in contact; closed-shell steps only; machine-learned potential)

reaction, barrier, reaction energy (kcal/mol)
NOC1(F)OCCS1 -> FC1=[S+]CCO1.N[O-] | 64.6 ± 2.1 | 61.4 ± 2.1
NOC1(F)OCCS1 -> NOC(=O)SCCF | 76.4 ± 0.6 | -8.7 ± 0.6
NOC1(F)OCCS1 -> C=CSC(O)(F)ON | 76.7 ± 0.6 | 9.7 ± 0.6
NOC1(F)OCCS1 -> NOC(F)OCC=S | 77.0 ± 2.1 | 19.8 ± 0.6
NOC1(F)OCCS1 -> NOCCOC(F)=S | 80.4 ± 0.6 | 12.5 ± 0.6
NOC1(F)OCCS1 -> NOC(=S)OCCF | 87.2 ± 0.6 | 7.9 ± 0.6
NOC1(F)OCCS1 -> NOC(F)SCC=O | 97.5 ± 2.1 | 10.9 ± 0.6
COC(Br)(N=O)C(C)=O -> CC(=O)C1(Br)OC[NH+]1[O-] | 45.6 ± 2.1 | 17.2 ± 0.6
COC(Br)(N=O)C(C)=O -> C=C=O.CO/C(Br)=N\O | 47.4 ± 0.6 | 13.3 ± 0.6
COC(Br)(N=O)C(C)=O -> CC(=O)C(=O)Br.CN=O | 53.0 ± 0.6 | -1.5 ± 0.6
COC(Br)(N=O)C(C)=O -> CBr.CC(=O)C(=O)N=O | 68.5 ± 2.2 | 8.5 ± 2.1
COC(Br)(N=O)C(C)=O -> C=C(O)C(Br)(N=O)OC | 73.0 ± 0.6 | 9.5 ± 0.6